Loss of methane, calculated (gas phase, no zero-point energy; products apart; closed-shell steps only)

reaction energy, barrier in kcal/mol
CC(O)C1(C=O)C=C1 → C.O=CC1(C=O)C=C1: +12.7 ± 0.3, 89.0 ± 0.3
CC(=O)NC(=O)C1CC1 → C.O=C=NC(=O)C1CC1: +16.9 ± 0.6, 87.5 ± 0.6
CCC(C)(CF)COC → C.CCC(C)(C=O)CF: -1.3 ± 0.6, 89.2 ± 2.1
C=C[C@@H](S)OC[C@@H](C)N → C.C=CC(S)OCC=N: +18.7 ± 0.6, 86.8 ± 2.1
C=CCPCC → C.C=CCP=C: +21.6 ± 0.4, 90.2 ± 2.0
CCO[C@@](C)(F)C[C@@H](C)NC → C.CCOC(C)(F)C/C=N/C: +11.2 ± 0.8, 82.8 ± 2.1
C#CC(O)(CBr)C(C)(C)O → C.C#CC(O)(CBr)C(C)=O: +10.7 ± 0.7, 89.4 ± 0.7
CC/C(N=O)=C(\S)NC → C.C=C(N=O)C(=S)NC: +10.8 ± 0.6, 61.2 ± 0.7
C=C[C@@H](OC)[C@@H](F)CC → C.C=CC(=O)C(F)CC: -4.6 ± 0.6, 89.2 ± 2.1
C=C(C)C(Cl)CCC → C.C#CC(Cl)CCC: +37.6 ± 0.6, 117.5 ± 0.6
CCC1=C=C(C)C(CO)CC1 → C.CCC1=CCC(CO)C#C1: +38.5 ± 0.4, 96.6 ± 2.1
C[C@@H](O)C[C@@H]1NCC=C1CCl → C.O=CCC1NCC=C1CCl: +13.3 ± 0.8, 93.9 ± 0.8
C=C[C@@H](CCC)[C@@](C)(O)CC → C.C=CC(CCC)C(=O)CC: +7.0 ± 0.4, 86.7 ± 0.5